Calculated barriers (electronic energies, gas phase; relative to the pair in contact; from a machine-learned potential, ±0.6 kcal/mol)

# CC(=O)[O-].O=C=CB(O)O
- CC(=O)OC(=O)C=[B-](O)O: Ea = 3.4 kcal/mol  (addition)
# CN(C)/C=C/S.[Br-]
- CBr.C[N-]/C=C/S: Ea = 49.3 kcal/mol  (substitution at carbon)
- CN(C)/C=C\Br.[SH-]: Ea = 65.6 kcal/mol  (substitution at carbon)
- CN(C)/C=C/Br.[SH-]: Ea = 67.6 kcal/mol  (substitution at carbon)
- Br.C#CN(C)C.[SH-]: Ea = 85.0 kcal/mol  (loss of hydrogen bromide)